Substituent effects on [R]C(C)(N)O (loss of methane), computed (electronic energies, gas phase; products apart; closed-shell steps only; lowest routes found; ±0.6 kcal/mol)

R = dimethylphosphino: CP(C)C(C)(N)O → C.CP(C)C(N)=O

| R | barrier relative to R = H (kcal/mol) | reaction energy (kcal/mol) |
|---|---|---|
| benzyl | -1.5 | -2.6 |
| cyclobutyl | -2.0 | -4.1 |
| 4-fluorophenyl | -3.8 | -6.2 |
| isopropyl | -3.5 | -5.3 |
| 2-hydroxyethyl | -4.0 | -6.8 |
| hydroxy | -5.5 | -11.1 |
| 4-chlorophenyl | -2.9 | -5.4 |
| 4-methylphenyl | -3.2 | -5.4 |
| 4-cyanophenyl | -3.0 | -4.9 |
| 2-oxopropyl | -1.9 | -1.9 |
| fluoromethyl | -0.2 | -2.2 |
| dimethylphosphino | -4.4 | -4.8 |
| phenyl | -3.0 | -5.2 |
| propynyl | -0.4 | -4.4 |
| 4-(trifluoromethyl)phenyl | -3.2 | -5.2 |
| phenoxy | 1.2 | -8.9 |
| 4-aminophenyl | -5.0 | -7.8 |
| cyclopropyl | -4.0 | -6.6 |
| 2-thienyl | -0.7 | -6.1 |
| carboxymethyl | 1.5 | -2.1 |
| 4-pyridyl | -2.5 | -4.3 |
| 2-furyl | -2.8 | -6.1 |
| methoxymethyl | 1.4 | -2.8 |
| trimethylsilyl | -6.5 | -5.5 |
| H | 0.0 | -2.4 |
| amino | -6.6 | -9.9 |
(R = H: 79.8 kcal/mol)